Computed reactions, easiest found (electronic energies, gas phase; relative to separate molecules; products apart, ions in contact; closed-shell steps only; from a machine-learned potential)

product, reaction energy, barrier (kcal/mol)

Start: ON1CNCC(=S)C1
[O-]N1CNCC(=[SH+])C1	+32.3 ± 2.1	33.3 ± 2.1  ([1,5] hydrogen shift)
O.S=C1C=NCNC1	-24.7 ± 0.6	53.1 ± 0.6  (loss of water)
C=C(S)CN/C=N/O	+1.5 ± 0.6	58.0 ± 0.6
ON1CNC=C(S)C1	-1.1 ± 0.6	60.4 ± 0.6  ([1,3] hydrogen shift)
ON1C=C(S)CNC1	+2.4 ± 0.6	61.1 ± 0.6  ([1,3] hydrogen shift)
C=NCC(=S)CNO	+15.4 ± 0.6	65.0 ± 2.1
O.S=C1CN=CNC1	-29.9 ± 0.6	66.0 ± 0.6  (loss of water)
C=C([S-])CNC[NH+]=O	+44.6 ± 2.1	101.0 ± 2.1

* * *

Start: CCC(Cl)C=S.OP1CCC1=S
CC[C@@H](Cl)[C@@H](S)SC1=CCP1O	-22.4 ± 0.8	16.9 ± 0.8  (addition)

* * *

Start: O=C(O)CNO
N=CC(=O)O.O	-23.1 ± 0.4	54.5 ± 0.4  (loss of water)
C=C(O)O.N=O	+52.9 ± 0.4	55.1 ± 0.4
OC1(O)CNO1	+23.2 ± 0.4	55.8 ± 0.4
O.O=C1CNO1	+22.4 ± 0.4	60.6 ± 0.4  (loss of water)
C=N.O=C(O)O	-23.7 ± 0.4	63.1 ± 0.5
[NH2+]=CC(=O)O.[OH-]	+25.6 ± 0.4	68.8 ± 0.4  (loss of hydroxide)
ON1CC1(O)O	+34.3 ± 0.4	70.2 ± 0.4
C=NO.O.[C-]#[O+]	+25.6 ± 0.4	71.0 ± 0.4
ONC=C(O)O	+27.1 ± 0.4	74.6 ± 0.4  ([1,3] hydrogen shift)
CNO.O=C=O	-4.8 ± 0.4	80.2 ± 0.4  (loss of carbon dioxide)
O=C(O)NCO	-46.7 ± 0.4	87.5 ± 0.5

* * *

Start: CCC1=NC(N)C(C)=C1N
CCC1=C(N)C(C)C(N)=N1	-2.7 ± 0.7	33.7 ± 0.7  ([1,5] hydrogen shift)
CCc1[nH]c(N)c(C)c1N	-5.1 ± 0.7	39.9 ± 0.7  ([1,5] hydrogen shift)
CCC(=N)/C(N)=C(/C)C=N	+14.3 ± 0.7	60.8 ± 0.7
C=C1C(N)=C(CC)NC1N	+11.0 ± 0.7	90.0 ± 0.7  ([1,5] hydrogen shift)

* * *

Start: CN1C[C@@](C)(Cl)[C@H]1S
C[NH+]1CC(C)(Cl)C1[S-]	+15.7 ± 0.6	31.0 ± 0.6  ([1,3] hydrogen shift)
C/C(Cl)=C/S.C=NC	+16.0 ± 0.6	57.2 ± 2.1  (retro-[2+2] cycloaddition)
CC1=CN(C)C1S.Cl	+23.6 ± 0.6	60.6 ± 0.6  (loss of hydrogen chloride)
C=C1CN(C)C1S.Cl	+23.2 ± 0.6	63.4 ± 0.6  (loss of hydrogen chloride)
CC(Cl)CN(C)C=S	-20.6 ± 0.6	69.9 ± 0.6

* * *

Start: C[C@@H]1OC(=S)[C@@H](CCl)S1
C=CSC(CCl)C(=O)S	+9.6 ± 0.6	52.9 ± 0.6
C=CSC(CCl)C(O)=S	+12.0 ± 0.6	61.7 ± 0.7
C=C1SC(C)OC1=S.Cl	+15.0 ± 0.6	63.6 ± 0.6  (loss of hydrogen chloride)
CC(=O)SC(C=S)CCl	+5.6 ± 0.6	69.8 ± 0.6
C[C@@H]1OC(=S)C[C@@H](Cl)S1	+3.7 ± 0.6	78.0 ± 0.7

* * *

Start: CC(=O)OC([O-])(F)CC(F)F
CC(=O)[O-].O=C(F)CC(F)F	-2.3 ± 0.8	4.0 ± 0.8  (dissociation)
CC(=O)OC(O)(F)[CH-]C(F)F	+35.3 ± 0.8	54.1 ± 0.8  ([1,3] hydrogen shift)

* * *

Start: CC#CC(Cl)SC1C=C1
CC1=C=C(Cl)S[C@@H]2C[C@H]12	-34.2 ± 0.6	33.5 ± 0.6
C1=CC1.CC#CC(=S)Cl	+18.1 ± 0.6	34.6 ± 0.6
C=C=C=CSC1C=C1.Cl	+23.4 ± 0.6	47.5 ± 0.6  (loss of hydrogen chloride)
CC=C=CCl.S=C1C=C1	+10.9 ± 0.6	50.0 ± 0.6

* * *

Start: C=P.COS(C)(=O)=O
C=S(=O)(OC)OPC	+13.5 ± 0.6	40.0 ± 0.6  (addition)
C=PO[SH](C)(=O)OC	+40.6 ± 0.7	53.3 ± 0.7  (addition)
C=S(=O)(OC)OCP	+35.1 ± 0.6	56.3 ± 0.6  (addition)
CCPOS(C)(=O)=O	-46.0 ± 0.6	57.6 ± 0.6
COS(=O)(=O)CCP	-24.2 ± 0.6	67.4 ± 0.6  (addition)

* * *

Start: OB(O)/C=C/CF
C=CCF.O=BO	+27.8 ± 0.5	68.0 ± 0.5
C=CC(F)B(O)O	+4.7 ± 0.5	68.9 ± 0.5  ([1,3] shift of a group)
OB1OC1CCF	+32.0 ± 0.5	74.3 ± 0.5
C=C=CB(O)O.F	+17.7 ± 0.5	76.7 ± 0.5  (loss of hydrogen fluoride)
OB(O)C/C=C/F	+2.0 ± 0.5	79.7 ± 0.5  ([1,3] hydrogen shift)
C#C.OB(O)CF	+41.2 ± 0.5	107.8 ± 0.5  (loss of acetylene)

* * *

Start: CC#CN(C)C(O)O
CC=C=NC.O=CO	-10.7 ± 0.6	33.1 ± 0.6  (loss of formic acid)
CC#CN(C)C=O.O	-3.8 ± 0.6	37.4 ± 0.6  (loss of water)
CC#CNC.O=CO	+1.8 ± 0.6	38.4 ± 0.6  (loss of formic acid)

* * *

Start: C=C(C)C(=C)NCl
CC1=C(NCl)CC1	+6.5 ± 0.5	44.3 ± 0.5  (ring closure (ring of 4))
CC1(C)C/C1=N\Cl	+9.4 ± 0.5	59.2 ± 2.1